Calculated reactions and barriers (gas phase, electronic energies; relative to separate molecules)

CC(=O)NC[CH:1]=O.[O+](=[O:2])[O-:3]>>CC(=O)NC[C:1](=O)[O:2]O[OH:3]
broken C1–H4; formed C1–O2, H4–O3
reaction energy -63.0 ± 0.7 kcal/mol; activation energy 15.4 ± 2.1 kcal/mol